Isomers by computed energy, kcal/mol (electronic energies, gas phase; best shapes found; ±0.6 kcal/mol)

C[C@@]1(O)CO[C@H](F)C1 < COC(F)CC(C)=O < C=C(O)CC(F)OC
0.0, 7.2, 17.1

---

O=C1CNCNO1 < C=NOC(=O)CN < C=NOC1(O)CN1
0.0, 0.2, 31.2

---

COC1=CCCC(=N)O1 < COC(=O)C1CC=C1N < COC(=O)CCC=C=N < COC1=CCC=C(N)O1 < COC(=O)[C@@H]1C[C@@H]1[C]N
0.0, 1.7, 2.4, 7.4, 34.9

---

C[C@@]12CC[C@@H](C1)[C@@H](N)C2 < CC1(C)CCC(C=N)C1 < CC1(CC=N)CCCC1 < CC1(/C=C/N)CCCC1 < C=C1C[C@H](CC)[C@@H](N)C1
0.0, 8.8, 11.1, 13.0, 13.8

---

CC(=O)OC[C@@H](F)[C@@H](C)O < C[C@@]1(O)C[C@@H](O)[C@H](F)CO1 < CC(=O)C[C@@H](O)[C@H](F)CO < CC(C)(O)OCC(F)C=O < C=C(O)C[C@@H](O)[C@H](F)CO ≈ C/C(O)=C/[C@@H](O)[C@H](F)CO
0.0, 3.3, 10.1, 19.3, 22.9, 22.9

---

COC(=O)C(F)C[Si](C)(C)C < CO/C(O)=C(\F)C[Si](C)(C)C < COC[Si](C)(C)CC(F)C=O
0.0, 28.6, 30.5